Calculated reactions, lowest barriers found (electronic energies, gas phase; products apart; closed-shell steps only)

**O=C1[C@@H](CO)CC[C@@H]1B(O)O**
  C=O.OB(O)C1CCC=C1O   ΔE 33.9 ± 0.8 kcal/mol, activation energy 42.5 ± 0.8 kcal/mol
  OB(O)[C@H]1CC[C@@H]2CO[C@@]21O   ΔE 19.8 ± 0.8 kcal/mol, activation energy 55.0 ± 0.8 kcal/mol
  OCC1=C(O)C(B(O)O)CC1   ΔE 10.0 ± 0.8 kcal/mol, activation energy 57.1 ± 0.8 kcal/mol
  C=O.O=C1CCCC1B(O)O   ΔE 18.9 ± 0.8 kcal/mol, activation energy 95.1 ± 0.8 kcal/mol
  C=CC(CO)/C(O)=C\B(O)O   ΔE 29.8 ± 0.8 kcal/mol, activation energy 97.6 ± 2.1 kcal/mol
  C[C@]1(O)CC[C@H](B(O)O)C1=O   ΔE -5.4 ± 0.8 kcal/mol, activation energy 101.4 ± 0.8 kcal/mol
  C=CC(B(O)O)/C(O)=C/CO   ΔE 31.1 ± 0.8 kcal/mol, activation energy 102.7 ± 2.1 kcal/mol

**O=C1CCCC1C1CC1**
  C=CCC1CCCC1=O   ΔE -6.7 ± 0.4 kcal/mol, activation energy 68.8 ± 2.0 kcal/mol
  C=C(C)C1CCCC1=O   ΔE -8.6 ± 0.4 kcal/mol, activation energy 70.2 ± 2.0 kcal/mol
  OC1=C(C2CC2)CCC1   ΔE 8.3 ± 0.4 kcal/mol, activation energy 75.5 ± 0.4 kcal/mol
  OC1=CCCC1C1CC1   ΔE 11.2 ± 0.4 kcal/mol, activation energy 75.9 ± 0.4 kcal/mol
  C1=CC1.OC1=CCCC1   ΔE 62.9 ± 0.4 kcal/mol, activation energy 77.5 ± 0.4 kcal/mol
  CC/C=C1\CCCC1=O   ΔE -10.9 ± 0.4 kcal/mol, activation energy 80.2 ± 0.4 kcal/mol
  O=C[C@@H]1CC[C@H]1C1CC1   ΔE 24.7 ± 0.4 kcal/mol, activation energy 84.2 ± 0.4 kcal/mol
  O=CCC/C=C/C1CC1   ΔE 21.6 ± 0.4 kcal/mol, activation energy 89.2 ± 0.4 kcal/mol
  C=CC/C(O)=C/C1CC1   ΔE 26.5 ± 0.4 kcal/mol, activation energy 89.2 ± 2.0 kcal/mol
  C=CC(C(=C)O)C1CC1   ΔE 28.7 ± 0.4 kcal/mol, activation energy 96.8 ± 2.0 kcal/mol

**CC#C[C@@H]1CC[C@H](CCl)C1=O**
  CC1=C=C2CC[C@H](CCl)[C@@H]2O1   ΔE 38.6 ± 0.8 kcal/mol, activation energy 72.4 ± 0.8 kcal/mol

**O=C1[C@@H](CCl)CC[C@@H]1C1CCC1**
  C=C1CCC(C2CCC2)C1=O.Cl   ΔE 17.3 ± 0.8 kcal/mol, activation energy 60.7 ± 0.8 kcal/mol
  C1=CCC1.OC1=CCCC1CCl   ΔE 40.8 ± 0.8 kcal/mol, activation energy 67.2 ± 0.8 kcal/mol
  C=C.C=C[C@H]1CC[C@H](CCl)C1=O   ΔE 22.9 ± 0.8 kcal/mol, activation energy 72.1 ± 2.2 kcal/mol
  C=C(CC)[C@H]1CC[C@H](CCl)C1=O   ΔE -4.0 ± 0.8 kcal/mol, activation energy 79.0 ± 2.2 kcal/mol
  O=C=C(CCl)CCCC1CCC1   ΔE 25.0 ± 0.8 kcal/mol, activation energy 82.5 ± 0.9 kcal/mol